Calculated reactions, lowest barriers found (gas phase, electronic energies; products apart; closed-shell steps only; machine-learned potential)

From CO[C@]1(S)[C@@H](C)[C@@]1(F)P(C)Cl
→ CO.C[C@@H]1C(=S)[C@]1(F)P(C)Cl: energy change +25.4 ± 0.8 kcal/mol, barrier 41.5 ± 0.8 kcal/mol
→ COC(=S)[C@@H](C)[C@@H](F)P(C)Cl: energy change -24.0 ± 0.8 kcal/mol, barrier 55.6 ± 0.8 kcal/mol
→ CCC(F)(C(=S)OC)P(C)Cl: energy change -24.3 ± 0.8 kcal/mol, barrier 59.7 ± 0.8 kcal/mol

From C=C1CC[C@H](Cl)[C@H](C)[C@H]1O
→ C[C@H]1CC[C@H](Cl)[C@H](C)C1=O: energy change -12.9 ± 0.7 kcal/mol, barrier 65.7 ± 0.7 kcal/mol
→ C[C@@H]1[C@@H](O)[C@]2(C)CC[C@]12Cl: energy change +25.3 ± 0.7 kcal/mol, barrier 75.1 ± 2.1 kcal/mol
→ C=C(C=O)CCC(Cl)CC: energy change +8.7 ± 0.7 kcal/mol, barrier 92.5 ± 0.7 kcal/mol
→ C=C(CC)C(O)/C(C)=C/Cl: energy change +23.4 ± 0.7 kcal/mol, barrier 100.9 ± 2.1 kcal/mol

From C/C(N)=C(/CN=O)CC(C)C
→ C/C([NH-])=C(/C[NH+]=O)CC(C)C: energy change +19.9 ± 0.8 kcal/mol, barrier 37.7 ± 2.1 kcal/mol

From CC[C@H]1ON[C@H](CC)[C@H](C)O1
→ CCC(=N)[C@H](C)O[C@H](O)CC: energy change -28.1 ± 0.8 kcal/mol, barrier 67.1 ± 2.2 kcal/mol